Easiest reactions found, calculated (gas phase, no zero-point energy; ±0.7 kcal/mol)

{"reactant": "C=C/C(=C\\C(C)=C=O)CN", "reactions_kcal_mol": [{"product": "CC1=CC(CN)=CCC1=O", "barrier": 13.7, "reaction_energy": -32.6, "type": "ring closure (ring of 6)"}, {"product": "C=C1C=C(CN)C(C)C1=O", "barrier": 51.5, "reaction_energy": -26.4}]}